Addition, calculated barrier and reaction energy (gas phase, electronic energies; relative to separate molecules; closed-shell steps only; ±3 kJ/mol)

barrier, reaction energy in kJ/mol
CC1[SiH2]C1=N.OC=C=C1CN1 | C[C@H]1[SiH2][C@@]1(N)/C(=C/O)C1=NC1 | 64 | -234
C/C=C(/S)CCl.C=NOC(=C)Br | C=NO[C@](C)(Br)[C@H](C)C(=S)CCl | 94 | -136
BrC1C[SiH2]S1.FC(=S)C1=CN1 | F[C@H](S[Si@H]1C[C@@H](Br)S1)C1=CN1 | 104 | -162
COCC(=S)Cl.O=N/C(Cl)=C/O | CO/C=C(\Cl)SON/C(Cl)=C/O | 111 | -17
CC1(Br)N=CS1.CCCC#CBr | CCC=C=C(Br)[C@H]1N[C@](C)(Br)S1 | 121 | -118
C=CCOCCl.CC(F)=S | C=C(F)SCCCOCCl | 122 | -57
C/N=C/P.C=C(Cl)C1C=N1 | C=N[C@H](P)C[C@H](Cl)[C@H]1C=N1 | 136 | -102
C=C1CC1(O)Br.CCC1=C(CCl)OO1 | C=C1C[C@]1(Br)O[C@]1(CC)OO[C@H]1CCl | 160 | -100
CC#CCC.NCCC(=O)Cl | C/C=C(\CC)O/C(Cl)=C\CN | 178 | -25
CC(N)C#CO.C[C@H]1P[C@@H]1O | C[C@H]1P[C@@H]1O/C(=C/O)[C@H](C)N | 190 | -151
C/C(F)=C/S.O/N=C\N1CS1 | C[C@H](F)[C@@H](S)[C@H](N=O)N1CS1 | 194 | -22
C#CC1C=C1.O=C(O)CCF | C#CC1=C[C@H]1O[C@@H](O)CCF | 211 | 24
CC1=CBCN1.N=C(N)CCO | C=C1NCB[C@H]1N[C@H](N)CCO | 276 | 102